Calculated relative energies of isomers, kJ/mol (gas phase, no zero-point energy; best shapes found; from a machine-learned potential)

CC(C(=O)O)=C1CNC1  0
CC(C(=O)O)C12CN1C2  69 ± 3
CC(C1=CNC1)=C(O)O  104 ± 3
CC(=C(O)O)C12CN1C2  137 ± 3

---

O=C=C1BCC1  0
[O+]#C[B-]1=CCC1  43 ± 2
C=BC(O)=C=C  174 ± 2
OC1=C2CCB12  211 ± 2

---

O=NC1CN=C(C=S)O1  0
O/N=C1\CNC(=C=S)O1  34 ± 3
C=NC(=C=S)O/C=N\O  95 ± 3
O=NC1CNC(=C=S)O1  106 ± 3
O=[N+]=CCNC([O-])=C=S  118 ± 9
[O-]NC1CN=C(C#[S+])O1  141 ± 9

---

CC(=N)C(O)N=O  0
C/C(=C/N=O)NO  122 ± 2
CC(=C=NO)NO  182 ± 2
CC1(CN=O)NO1  192 ± 2

---

CC(C)C1(C)C=C(S)SC1  0
CC(C)C(C)(C=C=S)CS  95 ± 3
CC(C)C(C)(C#CS)CS  139 ± 3
CC(C)[C@]1(C)CS[C@@H]1[C]S  246 ± 3

---

COC(C)(F)C(C)=N  0
C=C(OC)C(C)(N)F  16 ± 2
CO[C@]1(F)C[C@]1(C)N  84 ± 2
CO[C@]1(F)[CH-][C@]1(C)[NH3+]  331 ± 2

---

CC(C)(Cl)C(=O)/C=C/O  0
CC(C)=C(Cl)OCC=O  90 ± 3
C=C(C)[C@]1(Cl)OC[C@@H]1O  111 ± 3
CC(C)=C(Cl)O/C=C/O  130 ± 3
C=C(C)[C@]1(Cl)O[C@@H]1CO  133 ± 3

---

CCN1CCNC1=N  0
CCN(C#N)CCN  70 ± 2
CCNCCNC#N  71 ± 2
CC1C(=N)N1CCN  183 ± 2
CCN1C(=N)C1CN  184 ± 2

---

C[C@@]1(N)CC[C@](C)(N)O1  0
C[C@H]1CC[C@](C)(N)ON1  160 ± 3
CC(=N)CCC(C)NO  198 ± 3
C=CCCC(C)(N)ON  244 ± 3

---

CC(=C=S)C(C)C  0
CC#CSC(C)C  47 ± 2
C=C[C]SC(C)C  184 ± 2